Loss of carbon dioxide, calculated (gas phase, no zero-point energy; products apart; closed-shell steps only)

reaction energy in kcal/mol
- O=C(O)C\C=C/C=C/C=C/Cl → C\C=C/C=C/C=C/Cl.O=C=O: -6.1 ± 0.8
- C=CCC(C)(C#N)C(=O)O → C=CCC(C)C#N.O=C=O: -8.9 ± 0.7
- C/C=C(\COC=O)SC → C=C(CC)SC.O=C=O: -21.8 ± 0.6
- CC(C)C(=O)OC=O → CC(C)C=O.O=C=O: -7.8 ± 0.3